Calculated reactions (electronic energies, gas phase; machine-learned potential)

product, barrier (kcal/mol)

# C[C@@]1(F)[C@@H]2CCN21
CC1=NCCC1F	32.3 ± 0.5
CC1(F)C=CCN1	62.5 ± 2.1
C=C(F)C1CCN1	70.2 ± 2.1